Loss of hydrogen chloride: 16 computed examples (electronic energies, gas phase; products apart; closed-shell steps only)

(barrier, reaction energy; kJ/mol)
CN1CCNC1(F)Cl>>CN1CCN=C1F.Cl  45 ± 2  42 ± 2
CN1OCCC1Cl>>CN1C=CCO1.Cl  126 ± 2  90 ± 2
C/N=C\C/C(=N\O)C(O)Cl>>C/N=C\C/C(C=O)=N\O.Cl  144 ± 3  35 ± 3
CC(Cl)S[Si](C)(C)[SiH2]S>>CC1S[SiH2][Si](C)(C)S1.Cl  154 ± 3  7 ± 3
C=C(C)CC(Cl)OC>>C=C(C)/C=C/OC.Cl  166 ± 2  64 ± 2
CC1=C(C(C)Cl)C1>>C=C1C/C1=C\C.Cl  172 ± 2  68 ± 2
CC1=C(C(C)Cl)C1>>C=C1C/C1=C/C.Cl  178 ± 2  68 ± 2
C#CC(C)(Cl)C#CC>>C#CC(=C)C#CC.Cl  202 ± 3  44 ± 2
C#CC(C)(Cl)C#CC>>C#CC(C)=C=C=C.Cl  212 ± 2  79 ± 2
CC(C)C(C)(Cl)Cl>>CC(C)=C(C)Cl.Cl  224 ± 2  65 ± 2
C/C=C(\CO)C(C)(Cl)N=O>>C=C/C(CO)=C(\C)N=O.Cl  232 ± 9  51 ± 3
C[C@@H]1C(=O)C(=O)C[C@H]1Cl>>CC1C=CC(=O)C1=O.Cl  239 ± 3  59 ± 3
CC(Cl)C#CC1=NC1>>C=CC#CC1=NC1.Cl  241 ± 2  63 ± 2
C[C@]1(Cl)C=C[C@@]1(C)O>>C=C1C=CC1(C)O.Cl  243 ± 2  98 ± 2
O=C(Cl)C1CN1>>Cl.O=C1C2CN12  248 ± 2  170 ± 2
F[C@@H]1OCCC[C@H]1Cl>>Cl.FC1C=CCCO1  271 ± 2  79 ± 2